Easiest reactions found, calculated (gas phase, no zero-point energy; products apart; ±0.6 kcal/mol)

{"reactant": "CCN(CN)C(N)=S", "reactions_kcal_mol": [{"product": "CCN(CN)C(=N)S", "barrier": 39.3, "reaction_energy": 17.0, "type": "[1,3] hydrogen shift"}, {"product": "C=N.CC/N=C(\\N)S", "barrier": 41.5, "reaction_energy": 36.3}, {"product": "C=N.CC/N=C(/N)S", "barrier": 41.7, "reaction_energy": 34.9}, {"product": "CC[NH+](CN)C(=N)[S-]", "barrier": 45.8, "reaction_energy": 21.2, "type": "[1,3] hydrogen shift"}, {"product": "C=C.NC/N=C(/N)S", "barrier": 62.1, "reaction_energy": 36.9, "type": "loss of ethylene"}, {"product": "C=C.NCNC(N)=S", "barrier": 83.8, "reaction_energy": 21.5, "type": "loss of ethylene"}]}

* * *

{"reactant": "C=C(OC(C)F)PN", "reactions_kcal_mol": [{"product": "C/C(OC(C)F)=P/N", "barrier": 51.6, "reaction_energy": -3.3, "type": "[1,3] hydrogen shift"}, {"product": "C=CF.CC(=O)PN", "barrier": 54.9, "reaction_energy": 13.8}, {"product": "C=COC(=C)PN.F", "barrier": 56.5, "reaction_energy": 23.1, "type": "loss of hydrogen fluoride"}, {"product": "C[C@H](F)O[C@H]1CP1N", "barrier": 57.5, "reaction_energy": 2.0}, {"product": "C=C=PN.CC(O)F", "barrier": 70.1, "reaction_energy": 23.4}, {"product": "C=C(O)PN.C=CF", "barrier": 74.2, "reaction_energy": 25.6}, {"product": "C#CPN.CC(O)F", "barrier": 77.2, "reaction_energy": 27.5}, {"product": "C=COC(C)F.N=P", "barrier": 87.1, "reaction_energy": 34.6}]}